Calculated relative energies of isomers, kJ/mol (gas phase, electronic energies; best shapes found; machine-learned potential, ±3 kJ/mol)

Cc1cn(N)c(CN)n1 < CC1=NC2(CN2)N(N)C1 < C=C1CN(N)C2(CN2)N1 < CC(=N)CN(N)C1=NC1 < C[C@@]12CN(N1)[C@]1(CN1)N2 < CC1=NC2(CN2)[NH+](N)[CH-]1 < CC1=NC2([CH-]N2)[NH+](N)C1
0, 151, 185, 227, 259, 284, 420